Calculated reactions, lowest barriers found (electronic energies, gas phase; products apart; closed-shell steps only; machine-learned potential)

reactant: C[C@@H]1C(=O)[C@H]2NS[C@@H]1O2
product: C[C@@H]1C(=O)C=NS[C@@H]1O
reaction energy: -22 ± 3 kJ/mol
barrier: 252 ± 3 kJ/mol

reactant: C[C@@H]1C(=O)[C@H]2NS[C@@H]1O2
product: C[C@H](C=O)[C@H]1OC=NS1
reaction energy: +2 ± 3 kJ/mol
barrier: 307 ± 9 kJ/mol

reactant: C[C@@H]1C(=O)[C@H]2NS[C@@H]1O2
product: C=C[C@H]1O[C@@H](C=O)NS1
reaction energy: +78 ± 3 kJ/mol
barrier: 328 ± 3 kJ/mol

reactant: C[C@@H]1C(=O)[C@H]2NS[C@@H]1O2
product: C[C@@H]1C(O)=C2NS[C@@H]1O2
reaction energy: +215 ± 3 kJ/mol
barrier: 346 ± 3 kJ/mol

reactant: C[C@@H]1C(=O)[C@H]2NS[C@@H]1O2
product: CC1=C(O)[C@H]2NS[C@@H]1O2
reaction energy: +59 ± 3 kJ/mol
barrier: 355 ± 3 kJ/mol

reactant: C[C@@H]1C(=O)[C@H]2NS[C@@H]1O2
product: CCC1OC=NS1.[C-]#[O+]
reaction energy: -5 ± 3 kJ/mol
barrier: 373 ± 3 kJ/mol